Computed reactions and their energies (electronic energies, gas phase; reactants and products apart; ±3 kJ/mol)

**C#CCCC(=O)OC(C)=O.N**
  C#CCCC(=O)OC(C)(N)O   reaction energy -41 kJ/mol
  C#CCCC(N)(O)OC(C)=O   reaction energy -38 kJ/mol
  C#CCC.CC(=O)OC(N)=O   reaction energy -27 kJ/mol